Calculated reactions (electronic energies, gas phase; ±3 kJ/mol)

reactant: C/C(C(F)=[C:2]=N)=C(\C)[NH:1]C
product: CC(=C(\F)[CH:2]=N)/C(C)=[N:1]/C
bonds: broken N1–H3; formed C2–H3
barrier: 92 kJ/mol

reactant: C/C(C(F)=[C:3]=N)=C(\C)[NH:2][CH3:1]
product: CC(/C(C)=C(/F)[C:3](=N)[CH3:1])=[NH:2]
bonds: broken C1–N2; formed C1–C3
barrier: 232 kJ/mol